Calculated reactions (gas phase, no zero-point energy; closed-shell steps only; from a machine-learned potential)

reaction, barrier (kcal/mol)
CC(C)(C)CNC(=O)CC(N)=O >> CC(C)(C)CN1C(=O)CC1(N)O  52.2 ± 0.8
CC(C)(C)CNC(=O)CC(N)=O >> C=NC(=O)CC(N)=O.CC(C)C  98.3 ± 0.8
C=C(C)CNC(=O)CCO >> C=C(C)CNC(=C)O.C=O  47.1 ± 0.7
C=C(C)CNC(=O)CCO >> C=C(C)CNC1(O)CCO1  54.1 ± 0.7
C=C(C)CNC(=O)CCO >> CC1(C)CN/C(=C/CO)O1  63.5 ± 0.8
C=C(C)CNC(=O)CCO >> C=C1CNC(O)(CCO)C1  67.0 ± 0.7
C=C(C)CNC(=O)CCO >> CC1(C)CN=C(CCO)O1  72.0 ± 0.7
C=C(C)CNC(=O)CCO >> CC1CN=C(CCO)OC1  83.6 ± 0.7
C=C(C)CNC(=O)CCO >> C=C(C)CN=C=O.CCO  89.7 ± 0.7
C=C(C)CNC(=O)CCO >> C=C(C)CNC(C)=O.C=O  96.1 ± 0.7
CC(=O)NCCF >> C/C(O)=N\CCF  47.4 ± 0.5
CC(=O)NCCF >> C=CNC(C)=O.F  64.6 ± 0.5
CC(=O)NCCF >> C=C(O)NCCF  67.9 ± 0.5
CC(=O)NCCF >> C=CF.CC(=N)O  68.3 ± 0.5
CC(=O)NCCF >> CC(=N)OCCF  73.9 ± 0.5
CC(=O)NCCF >> C=C=O.NCCF  77.3 ± 0.5
CC(=O)NCCF >> CC1(F)NCCO1  78.0 ± 0.6
CC(=O)NCCF >> C.O=C=NCCF  87.6 ± 0.5
CC(=O)NCCF >> C=NC(C)=O.CF  126.4 ± 0.5
COc1ccc(CC(=O)NCOC(F)(F)F)cc1 >> COc1ccc(/C=C(/O)NCOC(F)(F)F)cc1  66.9 ± 1.3
COc1ccc(CC(=O)NCOC(F)(F)F)cc1 >> C=C1C=CC(OC)=CC1.O=C=NCOC(F)(F)F  77.4 ± 1.3
CNC(=O)COC >> C/N=C(/O)COC  50.6 ± 0.5
CNC(=O)COC >> CN/C(O)=C\OC  68.3 ± 0.5
CNC(=O)COC >> C=C(O)NC.C=O  74.2 ± 0.5
CNC(=O)COC >> COCC(=N)OC  75.4 ± 0.5
CNC(=O)COC >> C[NH2+]/C([O-])=C\OC  83.4 ± 0.5
CNC(=O)COC >> CN(C)C(=O)CO  85.7 ± 0.5
CNC(=O)COC >> CNC1(O)COC1  87.9 ± 0.5
CNC(=O)COC >> CN=C=O.COC  92.1 ± 0.5
CCCNC(=O)CO[N+](=O)[O-] >> CCCNC(=O)C=O.O=NO  41.5 ± 0.8
CCCNC(=O)CO[N+](=O)[O-] >> CCCN[N+]1([O-])OCC(=O)O1  69.7 ± 0.8
CCCNC(=O)CO[N+](=O)[O-] >> CCCNC=C=O.O=[N+]([O-])O  83.3 ± 0.8